Lowest calculated barriers found (electronic energies, gas phase; reactants and products apart; closed-shell steps only; machine-learned potential, ±3 kJ/mol)

reactant: C=C(C)OC#N.NC(=O)CO
product: CC(C)(OC#N)OCC(N)=O
barrier: 216 kJ/mol
reaction energy: -95 kJ/mol

reactant: C=C(C)OC#N.NC(=O)CO
product: C=C(COC(N)CO)OC#N
barrier: 284 kJ/mol
reaction energy: +69 kJ/mol

reactant: CC1NC(F)=C1NO
product: C/C=C(\NO)C(=N)F
barrier: 110 kJ/mol
reaction energy: -116 kJ/mol

reactant: CC1NC(F)=C1NO
product: C/C=C(/NO)C(=N)F
barrier: 128 kJ/mol
reaction energy: -104 kJ/mol

reactant: CC1NC(F)=C1NO
product: C[C@H]1N[C@](O)(F)C1=N
barrier: 141 kJ/mol
reaction energy: -234 kJ/mol

reactant: CC1NC(F)=C1NO
product: C[C@H]1N=C(F)[C@@H]1NO
barrier: 306 kJ/mol
reaction energy: -57 kJ/mol

reactant: CC1NC(F)=C1NO
product: C[CH-]/[NH+]=C(F)\C=N/O
barrier: 358 kJ/mol
reaction energy: +29 kJ/mol

reactant: CC1NC(F)=C1NO
product: C[CH-]/[NH+]=C(F)\C=N\O
barrier: 376 kJ/mol
reaction energy: +20 kJ/mol

reactant: CC1=NC(C)=C(CN)CC1
product: C=C1CCC(CN)C(C)=N1
barrier: 264 kJ/mol
reaction energy: +14 kJ/mol

reactant: CC1=NC(C)=C(CN)CC1
product: CC1=N[C@H](C)CC[C@]12CN2
barrier: 329 kJ/mol
reaction energy: +56 kJ/mol

reactant: CC1=NC(C)=C(CN)CC1
product: C=N.CC1=CCCC(C)=N1
barrier: 430 kJ/mol
reaction energy: +97 kJ/mol

reactant: C=C(NC)NN.C=COC1NS1
product: C/N=C(\CCCOC1NS1)NN
barrier: 152 kJ/mol
reaction energy: -131 kJ/mol

reactant: C=C(NC)NN.C=COC1NS1
product: C/N=C(\C[C@H](C)O[C@@H]1NS1)NN
barrier: 172 kJ/mol
reaction energy: -138 kJ/mol

reactant: C=C(NC)NN.C=COC1NS1
product: C=C(NN)N(C)[C@H](C)O[C@H]1NS1
barrier: 228 kJ/mol
reaction energy: -98 kJ/mol

reactant: C=C(NC)NN.C=COC1NS1
product: C=C(NC)N(N)CCOC1NS1
barrier: 246 kJ/mol
reaction energy: -70 kJ/mol